Isomers by computed energy, kJ/mol (electronic energies, gas phase; best shapes found; machine-learned potential)

isomer,energy
C=C/C=C(\C)C(=C)C,0
C=C(C)C(=C)/C=C/C,13 ± 1
C/C=C/C1=C(C)CC1,26 ± 1

isomer,energy
OCC1=CC=C(c2ccco2)C1,0
C=C(C=C=CCO)c1ccco1,142 ± 2
C=C(/C=C\C1CO1)c1ccco1,146 ± 2

isomer,energy
C/C=C1/C(C)=CSC1F,0
C=CC(=C/F)/C(C)=C/S,101 ± 3
C[C@@H]1/C(=C/F)[C@]1(C)C=S,170 ± 3

isomer,energy
C=C1C[C@@H](OC(=O)CC#N)[C@H](C)O1,0
C=CC(CC(C)=O)OC(=O)CC#N,3 ± 4
CC(=O)C/C=C/COC(=O)CC#N,12 ± 4
CC(=O)C[C@@H]1O/C(=C/C#N)O[C@@H]1C,14 ± 4
CC(=O)C[C@@H]1OC(=O)C=C=N[C@@H]1C,114 ± 4

isomer,energy
C=C1C=C(Cl)C1=C,0
C#CC(=C)/C=C/Cl,19 ± 2
C#CC1=CC(Cl)C1,51 ± 2

isomer,energy
CC(C)NC#CN,0
CC(C)N[C]C=N,22 ± 2
CC(C)/N=C\[C]N,41 ± 2
CC(C)=[NH+]/[C-]=C/N,78 ± 2